Retro-[4+2] cycloaddition, calculated (gas phase, electronic energies; products apart; closed-shell steps only; ±0.6 kcal/mol)

(reaction energy, barrier; kcal/mol)
O=CC1=C2COC2CCC1 | C=C.C=C(C=O)C1=COC1 | 43 | 62
CCCC1CCCC2=C1C2=N | C=C.C=C1C(=N)/C1=C\CCC | 45 | 64
COC1=CCN=NC1 | C=CC(=C)OC.N#N | -41 | 13
CC1=C=NCOC1N | C/C(C#N)=C\N.C=O | -30 | 6
CC1=NC(C)(O)CCO1 | C=C.CC(=O)/N=C(/C)O | 14 | 47
C=C1C(N)=CCOC1(C)C | C=C=C(N)C=C.CC(C)=O | 37 | 58
C=CC1=COC=CO1 | C#C.C=CC(=O)C=O | 28 | 69
CC1=C=NCOC1N | C=NC#CC.NC=O | -7 | 25
COC1=CCN=NC1 | C#COC.C=NN=C | 62 | 95
CCCC1=C=CSC=C1 | C#C.CCCC#CC=S | 44 | 65
ClC12C=C(CCN1)OC2 | C=C1C=C(Cl)CO1.C=N | -10 | 30
CCC1=CCCNN1C | C=C/C(CC)=N/C.C=N | 15 | 42